Calculated relative energies of isomers, eV (electronic energies, gas phase; best shapes found; from a machine-learned potential)

C[C@H]1[C@H](/N=C/O)C1(C)C < C[C@H]1[C@@H](/N=C/O)C1(C)C < C=CC(C)(C)/C=N/CO
0.00, 0.01 ± 0.03, 0.29 ± 0.03

---

C[C@]12SN[C@H]1[SiH2]O[C@@H]2N < C[C@]1(C(N)=O)SN[C@H]1[SiH3] < C[C@]1(C(=N)O)SN[C@H]1[SiH3] < C/C(=C(\N)[O-])C([SiH3])[NH+]=S
0.00, 0.72 ± 0.03, 1.28 ± 0.03, 1.82 ± 0.09